Calculated reactions (gas phase, no zero-point energy; closed-shell steps only; machine-learned potential)

**CC(CS)OC(=O)C[Si](C)(C)C**
- C[C@H]1CS[C@@](O)(C[Si](C)(C)C)O1: Ea = 169 ± 4 kJ/mol
- C=CCS.C[Si](C)(C)CC(=O)O: Ea = 217 ± 4 kJ/mol
- C/C=C/S.C[Si](C)(C)CC(=O)O: Ea = 288 ± 4 kJ/mol
- CC(CS)O/C(O)=C/[Si](C)(C)C: Ea = 290 ± 4 kJ/mol  ([1,3] hydrogen shift)
- C=S.CCOC(=O)C[Si](C)(C)C: Ea = 371 ± 4 kJ/mol
- CC(=O)C[Si](C)(C)C.O=CCS: Ea = 404 ± 4 kJ/mol
- CC[Si](C)(C)C(=O)OC(C)CS: Ea = 501 ± 9 kJ/mol


**CC(=O)CCC(=O)OC(C)CB(O)O**
- C/C=C/B(O)O.CC(=O)CCC(=O)O: Ea = 209 ± 4 kJ/mol
- C=CCB(O)O.CC(=O)CCC(=O)O: Ea = 296 ± 4 kJ/mol
- C=C(O)CCC(=O)OC(C)CB(O)O: Ea = 312 ± 4 kJ/mol  ([1,3] hydrogen shift)
- CC(=O)C/C=C(/O)OC(C)CB(O)O: Ea = 326 ± 4 kJ/mol  ([1,3] hydrogen shift)
- CC(=O)CB(O)O.CC(=O)CC[C]O: Ea = 477 ± 4 kJ/mol


**CC(=O)CC(=O)OC(C)CC=O**
- C/C=C\C=O.CC(=O)CC(=O)O: Ea = 196 ± 2 kJ/mol
- C=CCC=O.CC(=O)CC(=O)O: Ea = 217 ± 2 kJ/mol
- CC(=O)CC(=O)OC(C)/C=C/O: Ea = 302 ± 2 kJ/mol  ([1,3] hydrogen shift)
- C=C(C)OC(=O)CC(C)=O.C=O: Ea = 324 ± 2 kJ/mol  (loss of formaldehyde)


**CC(COC(F)(F)F)OC(=O)COC(F)(F)F**
- C=CCOC(F)(F)F.O=C(O)COC(F)(F)F: Ea = 220 ± 5 kJ/mol
- C/C=C\OC(F)(F)F.O=C(O)COC(F)(F)F: Ea = 229 ± 5 kJ/mol


**CC(CBr)OC(=O)CP(C)C**
- C=CCBr.CP(C)CC(=O)O: Ea = 219 ± 3 kJ/mol
- C/C=C/Br.CP(C)CC(=O)O: Ea = 225 ± 3 kJ/mol
- Br.C=C(C)OC(=O)CP(C)C: Ea = 282 ± 3 kJ/mol  (loss of hydrogen bromide)
- CC(CBr)O/C(O)=C/P(C)C: Ea = 289 ± 3 kJ/mol  ([1,3] hydrogen shift)
- C=C=O.CC(CBr)OP(C)C: Ea = 306 ± 3 kJ/mol  (loss of ketene)


**CC(C[N+](=O)[O-])OC(=O)CB(O)O**
- C=C(C)OC(=O)CB(O)O.O=NO: Ea = 242 ± 4 kJ/mol
- CC(/C=[N+](\[O-])O)OC(=O)CB(O)O: Ea = 282 ± 4 kJ/mol  ([1,3] hydrogen shift)
- CC(CON=O)OC(=O)CB(O)O: Ea = 286 ± 4 kJ/mol  ([1,2] shift of a group)
- C=[N+]([O-])OC(=O)CB(O)O.CC=O: Ea = 298 ± 4 kJ/mol  (loss of acetaldehyde)


**CC(CC1CC1)OC(=O)CBr**
- C/C=C/C1CC1.O=C(O)CBr: Ea = 209 ± 3 kJ/mol
- C=CCC1CC1.O=C(O)CBr: Ea = 213 ± 3 kJ/mol
- CC(O)CC1CC1.O=C=CBr: Ea = 336 ± 3 kJ/mol
- CC/C=C\C(C)OC(=O)CBr: Ea = 347 ± 9 kJ/mol
- CC=O.O=C(CBr)CC1CC1: Ea = 388 ± 3 kJ/mol  (loss of acetaldehyde)
- C[C@H](O[C@H](O)CBr)[C@H]1[C@H]2C[C@H]21: Ea = 394 ± 3 kJ/mol


**C=CCCC(=O)OC(C)C[SiH3]**
- C=CC.C=CCCC(=O)O[SiH3]: Ea = 189 ± 3 kJ/mol  (loss of propene)
- C[C@H](C[SiH3])O[C@@H]1CCC(=O)C1: Ea = 289 ± 3 kJ/mol
- CC(C[SiH3])OC1(O)CC=CC1: Ea = 293 ± 3 kJ/mol
- C=C.C=CC(=O)OC(C)C[SiH3]: Ea = 307 ± 3 kJ/mol  (loss of ethylene)
- C[C@H]1CC=C(O[C@H](C)C[SiH3])O1: Ea = 324 ± 3 kJ/mol
- C[C@H](C[SiH3])O[C@H]1CC=CCO1: Ea = 395 ± 3 kJ/mol
- C=CCCC(=O)OC=C.C[SiH3]: Ea = 492 ± 3 kJ/mol


**CC(CC=O)OC(=O)CO**
- C/C=C/C=O.O=C(O)CO: Ea = 181 ± 2 kJ/mol
- C=CCC=O.O=C(O)CO: Ea = 219 ± 2 kJ/mol
- C[C@H](CC=O)O[C@@]1(O)CO1: Ea = 231 ± 2 kJ/mol
- C=O.CC(O)CC=O.[C-]#[O+]: Ea = 257 ± 2 kJ/mol
- CC(/C=C\O)OC(=O)CO: Ea = 319 ± 2 kJ/mol  ([1,3] hydrogen shift)


**CC(CS)OC(=O)COC(F)(F)F**
- C[C@H]1CS[C@@](O)(COC(F)(F)F)O1: Ea = 180 ± 4 kJ/mol
- C/C=C\S.O=C(O)COC(F)(F)F: Ea = 208 ± 4 kJ/mol
- C=CCS.O=C(O)COC(F)(F)F: Ea = 214 ± 4 kJ/mol
- C/C=C/S.O=C(O)COC(F)(F)F: Ea = 272 ± 4 kJ/mol
- CC(CS)O/C(O)=C\OC(F)(F)F: Ea = 313 ± 4 kJ/mol  ([1,3] hydrogen shift)
- CC(O)CS.O=C=COC(F)(F)F: Ea = 328 ± 4 kJ/mol


**CC(=O)NCC(=O)OC(C)CC(F)F**
- C/C=C\C(F)F.CC(=O)NCC(=O)O: Ea = 227 ± 4 kJ/mol
- C/C(O)=N/CC(=O)OC(C)CC(F)F: Ea = 231 ± 4 kJ/mol
- C=CCC(F)F.CC(=O)NCC(=O)O: Ea = 233 ± 4 kJ/mol
- CC(=O)N1C[C@]1(O)O[C@H](C)CC(F)F: Ea = 252 ± 4 kJ/mol
- CC(=O)NCC(=O)OC(C)/C=C/F.F: Ea = 290 ± 4 kJ/mol  (loss of hydrogen fluoride)
- C.CC(CC(F)F)OC(=O)CN=C=O: Ea = 374 ± 4 kJ/mol  (loss of methane)


**CC(C)CC(=O)OC(C)C**
- C=CC.CC(C)CC(=O)O: Ea = 217 ± 2 kJ/mol  (loss of propene)
- CC(C)C=C=O.CC(C)O: Ea = 322 ± 2 kJ/mol